Calculated start, saddle point and product (gas phase, electronic energies; from a machine-learned potential, ±0.6 kcal/mol)

CN(O)C(F)C(=O)F → CN1OC(=O)C1F.F (loss of hydrogen fluoride)

Reactant (Å):
C -0.95 -0.67 1.16
N 0.04 -0.86 0.12
O 1.35 -0.74 0.65
C -0.10 -0.05 -1.05
F 0.33 -0.73 -2.15
C 0.69 1.25 -0.99
O 1.47 1.69 -1.74
F 0.33 1.92 0.14
H -1.94 -0.81 0.73
H -0.89 0.32 1.63
H -0.78 -1.43 1.92
H 1.35 0.07 1.20
H -1.16 0.18 -1.17

Transition state (Å), 40.9 kcal/mol above it:
C -0.90 -0.95 1.06
N 0.08 -0.85 -0.00
O 1.30 -0.20 0.50
C -0.21 0.09 -1.06
F -0.31 -0.52 -2.26
C 1.09 0.85 -0.92
O 1.94 1.38 -1.47
F 0.38 1.85 0.62
H -1.80 -1.38 0.62
H -1.13 0.03 1.50
H -0.53 -1.63 1.82
H 0.91 0.74 0.93
H -1.08 0.73 -0.91

Product (Å), at +4.4 kcal/mol:
C -1.13 -0.48 0.79
N -0.06 -0.80 -0.14
O 1.09 0.12 0.16
C -0.19 -0.16 -1.45
F -0.04 -1.02 -2.49
C 1.05 0.65 -1.10
O 1.78 1.43 -1.60
F 1.19 0.67 2.86
H -1.99 -1.07 0.48
H -1.38 0.58 0.78
H -0.83 -0.77 1.79
H 1.37 0.57 1.96
H -1.11 0.40 -1.58

Bond lengths, start to saddle to product (Å; atoms in order): O3-H12 0.97, 1.11, 1.87; C6-F8 1.36, 1.97, 3.96; O3-C6 2.66, 1.78, 1.37; F8-H12 2.36, 1.27, 0.92